Isomers, calculated energies in kcal/mol (electronic energies, gas phase; best shapes found; ±0.5 kcal/mol)

S=C1NCCO1 < OCCN=C=S < SC1=NCCO1 < OC/C=N/C=S
0.0, 7.9, 9.5, 28.1

C/N=C(\N=C\O)C(C)Cl < CNC(/N=C/O)=C(/C)Cl < C=N/C(=N\CO)C(C)Cl < CN1/C(=N/CO)C1(C)Cl
0.0, 5.4, 15.0, 37.0